Calculated reactions, lowest barriers found (electronic energies, gas phase; reactants and products apart; closed-shell steps only)

Start: CC1=N[C@H](N)[C@@H](SC(N)=O)C1
* CC1=N[C@H](N)[C@@H](SC(=N)O)C1, barrier 49.7 ± 0.8 kcal/mol; reaction energy 17.3 ± 0.8 kcal/mol  ([1,3] hydrogen shift)
* CC1=N[C@H](N)[C@@H](S)C1.N=C=O, barrier 54.2 ± 0.8 kcal/mol; reaction energy 18.5 ± 0.8 kcal/mol  (loss of isocyanic acid)
* CC1=NC(N)=CC1.NC(O)=S, barrier 57.1 ± 0.8 kcal/mol; reaction energy 19.1 ± 0.8 kcal/mol
* CC1=NC=C(SC(N)=O)C1.N, barrier 58.0 ± 0.8 kcal/mol; reaction energy 16.1 ± 0.8 kcal/mol  (loss of ammonia)
* CC(=N)CC(C=N)SC(N)=O, barrier 62.8 ± 0.8 kcal/mol; reaction energy 14.3 ± 0.8 kcal/mol
* CC(=N)C/C(=C/N)SC(N)=O, barrier 83.3 ± 2.2 kcal/mol; reaction energy 11.8 ± 0.8 kcal/mol


Start: CC(O)C(F)F.O=CC12CNOC1=N2
* C[C@H](O[C@]1(C=O)CNOC1=N)C(F)F, barrier 34.0 ± 2.2 kcal/mol; reaction energy -65.8 ± 1.0 kcal/mol


Start: C1=CN(C2CC2)C=CN1
* C1=CNC(C2CC2)C=N1, barrier 61.2 ± 2.1 kcal/mol; reaction energy -9.8 ± 0.6 kcal/mol  ([1,3] shift of a group)
* C/C=C/N1C=CNC=C1, barrier 68.7 ± 2.1 kcal/mol; reaction energy -10.1 ± 0.7 kcal/mol
* C1=CC1.C1=CNCC=N1, barrier 74.3 ± 0.7 kcal/mol; reaction energy 44.5 ± 0.6 kcal/mol
* C1=NCC=[N+](C2CC2)[CH-]1, barrier 75.2 ± 2.1 kcal/mol; reaction energy 13.1 ± 0.6 kcal/mol  ([1,2] hydrogen shift)
* C#C.N=C/C=N/C1CC1, barrier 76.8 ± 0.6 kcal/mol; reaction energy 42.7 ± 0.6 kcal/mol  (retro-[4+2] cycloaddition)